[R]CCC(=O)[O-]: calculated barriers for 12 substituents R (electronic energies, gas phase; products in contact; closed-shell steps only; lowest routes found)

R = cyanomethyl: N#CCCCC(=O)[O-] → C=CCC#N.O=[C-]O

| R | barrier (eV) | reaction energy (eV) |
|---|---|---|
| H | 3.13 ± 0.01 | 2.71 ± 0.01 |
| propynyl | 2.82 ± 0.02 | 2.61 ± 0.02 |
| tert-butyl | 3.15 ± 0.02 | 2.60 ± 0.02 |
| benzyl | 3.26 ± 0.02 | 2.70 ± 0.02 |
| isopropyl | 3.23 ± 0.01 | 2.59 ± 0.02 |
| trifluoromethyl | 3.05 ± 0.03 | 2.77 ± 0.03 |
| cyanomethyl | 3.13 ± 0.03 | 2.72 ± 0.03 |
| fluoromethyl | 3.05 ± 0.02 | 2.65 ± 0.02 |
| methyl | 3.18 ± 0.01 | 2.54 ± 0.01 |
| acetamido | 3.40 ± 0.03 | 2.20 ± 0.03 |
| ethyl | 3.19 ± 0.01 | 2.63 ± 0.02 |
| difluoromethyl | 3.08 ± 0.02 | 2.67 ± 0.03 |